Calculated relative energies of isomers, kcal/mol (electronic energies, gas phase; best shapes found; machine-learned potential, ±0.6 kcal/mol)

C=C1CC(=S)CC1(C)F  0.0
C=C1C/C(=C(/C)F)CS1  2.6
C=C1CC(=C)C(C)(F)S1  3.4
CC(F)=C1CC2(CS2)C1  24.2
CC(F)=C1CC(=CS)C1  26.6
C/C(F)=C1\C=C(CS)C1  27.4

C=C1C=CC(SC)=C1  0.0
CSC1=C2CC2C=C1  41.7
CSC1=CC=C2CC21  43.1

O=c1[nH][nH]c(=O)s1  0.0
O=c1[nH]nc(S)o1  6.3
O=c1[nH][nH]c(=S)o1  8.9
Oc1n[nH]c(=S)o1  13.0
O=C(O)NN=C=S  13.7
O=C=NNC(=O)S  16.8
O=C=NNC(O)=S  18.2

C#CN1CC(=O)C=N1  0.0
C#CN1CC1(O)C#N  9.2
C#CN1CC(O)=C=N1  62.6

CCC1(SN)COCN1  0.0
C=NC(CC)(CO)SN  10.9
CC/C(CO)=N/C[NH2+][S-]  24.0

CC1(C)CC(C(C)(C)O)S1  0.0
CC(C)=CC(S)C(C)(C)O  6.3
C=C(C)CC(S)C(C)(C)O  8.1

C=C=C(C)C(C)(C)N=C=O  0.0
CC#CCC(=O)N=C(C)C  7.2
CC1=C(C(C)(C)N=C=O)C1  15.5
CC1=CC12N(C=O)C2(C)C  47.3

C=C1OCC(SN)C1=C  0.0
C#CC1CNSCCO1  28.1
C#CC(=C)OCCSN  34.0

C=CC(N)(Br)CC  0.0
C=C[C@H](N)[C@H](C)Br  4.8
CC[C@]1(Br)N[C@@H]1C  13.0

CCC(=O)C(=N)CCN  0.0
C/C=C\C(CCN)=[NH+]/[O-]  48.1
CCC1=C(CCN)NO1  61.0